Calculated reactions, lowest barriers found (gas phase, electronic energies; products apart)

Start: C=C=C(CS)C(C)ON

| product | reaction energy (kJ/mol) | barrier (kJ/mol) |
|---|---|---|
| C=C[C@@]1([C@@H](C)ON)CS1 | -63 ± 3 | 156 ± 3 |
| C=S.CC#CC(C)ON | 112 ± 3 | 173 ± 3 |
| CC1=C(C(C)ON)CS1 | -75 ± 3 | 233 ± 9 |
| C=CON.CC#CCS | 102 ± 3 | 264 ± 3 |